Isomers, calculated energies in kcal/mol (gas phase, electronic energies; best shapes found; machine-learned potential, ±0.6 kcal/mol)

CC1(F)CCC(Cl)=CC1=O  0.0
O=C1C[C@]2(F)CC[C@]2(Cl)C1  10.0
C=C(F)CC/C(Cl)=C\C=O  28.8
C[C@]1(F)CC[C@]1(Cl)C=C=O  30.0
C[C@]1(F)C[C@@H]2C(=O)C[C@@]21Cl  30.4
C[C@]1(F)C[C@@H]2[C@@H](C=O)[C@@]21Cl  40.4

---

CCC1=C(C)CC(C)S1  0.0
C/C=C1\S[C@H](C)C[C@@H]1C  0.4
C/C=C1\S[C@H](C)C[C@H]1C  0.7
CC[C@H]1S[C@@H](C)C=C1C  1.4
C/C=C1/S[C@H](CC)[C@@H]1C  17.7
C/C=C/C(C)=C(/S)CC  17.8
C/C=C/C(C)C(=S)CC  20.0
C=C[C@H]1[C@@H](C)[C@@]1(S)CC  31.2